Loss of acetone, calculated barrier and reaction energy (electronic energies, gas phase; products apart; closed-shell steps only; from a machine-learned potential, ±0.6 kcal/mol)

(barrier, reaction energy; kcal/mol)
C=C/C(=C/S)CC(C)(C)O>>C=C/C(C)=C/S.CC(C)=O  86.7  10.6
C=C(C)OC(C)CN>>C/C=C/N.CC(C)=O  46.0  -0.7
C=C/C(=C/S)CC(C)(C)O>>C=CC(=C)CS.CC(C)=O  47.1  14.7
C=C(C)OC(C)CN>>C=CCN.CC(C)=O  44.3  5.5
C=C(C)C(OC)C(C)(C)O>>C=C(C)COC.CC(C)=O  90.3  14.1